Computed activation energies (gas phase, no zero-point energy; relative to separate molecules; closed-shell steps only; machine-learned potential)

Start: C#N.CC(=N)Cl
* C=C(Cl)NC=N, barrier 45.1 ± 0.4 kcal/mol  (addition)
* C/C(Cl)=N/C=N, barrier 55.5 ± 0.4 kcal/mol  (addition)
* C=NNC(=C)Cl, barrier 62.5 ± 0.4 kcal/mol  (addition)

Start: F.N=CCC(F)(F)F
* NC(F)CC(F)(F)F, barrier 32.7 ± 0.6 kcal/mol  (addition)
* CC(F)(F)F.N=CF, barrier 78.8 ± 0.6 kcal/mol
* N=C(F)CC(F)(F)F.[H][H], barrier 80.3 ± 0.6 kcal/mol

Start: N=CCC(F)F
* N/C=C/C(F)F, barrier 64.8 ± 0.4 kcal/mol  ([1,3] hydrogen shift)
* N/C=C\C(F)F, barrier 65.4 ± 0.4 kcal/mol  ([1,3] hydrogen shift)
* F.N=C/C=C\F, barrier 66.3 ± 0.4 kcal/mol  (loss of hydrogen fluoride)
* F.N=C/C=C/F, barrier 66.3 ± 0.4 kcal/mol  (loss of hydrogen fluoride)
* C=CF.N=CF, barrier 81.2 ± 0.4 kcal/mol
* F.FC1CC=N1, barrier 87.9 ± 0.5 kcal/mol  (loss of hydrogen fluoride)
* C=CNC(F)F, barrier 95.5 ± 0.4 kcal/mol  ([1,3] shift of a group)
* C#N.CC(F)F, barrier 101.9 ± 0.5 kcal/mol  (loss of hydrogen cyanide)
* N#CCC(F)F.[H][H], barrier 104.4 ± 2.0 kcal/mol  (loss of hydrogen)
* N=CC(F)CF, barrier 104.5 ± 0.4 kcal/mol

Start: B/C=C/C(N)C=N
* B/C=C/C1(N)CN1, barrier 56.8 ± 0.5 kcal/mol
* B/C=C/[C@H]1N[C@@H]1N, barrier 59.7 ± 0.5 kcal/mol
* B/C=[C-]/C([NH3+])C=N, barrier 70.0 ± 0.5 kcal/mol  ([1,3] hydrogen shift)

Start: CC(=N)CO.O
* CC(N)(O)CO, barrier 39.2 ± 0.4 kcal/mol  (addition)
* CC(=N)O.CO, barrier 89.5 ± 0.4 kcal/mol
* C.N=C(O)CO, barrier 89.9 ± 0.4 kcal/mol

Start: CBC.N=CCc1ccccc1
* CB(C)C1C=CCC=C1CC=N, barrier 43.1 ± 0.9 kcal/mol  (addition)
* CB(C)C1(CC=N)C=CCC=C1, barrier 44.2 ± 0.9 kcal/mol  (addition)